Calculated reaction energies (electronic energies, gas phase; products apart; from a machine-learned potential, ±2 kJ/mol)

# CCC(Cl)OC=C=C=CCO

| product | reaction energy (kJ/mol) |
|---|---|
| C#C/C=C/OC(Cl)CC.C=O | 48 |
| C/C=C/Cl.O=CC=C=CCO | 6 |
| C=C=C=COC(Cl)CC.C=O | 84 |

# O=C(S)OC(F)Cl

| product | reaction energy (kJ/mol) |
|---|---|
| Cl.O=C=S.O=CF | -29 |
| OC(=S)OC(F)Cl | 42 |
| O=C=S.OC(F)Cl | -37 |
| F.O=C=S.O=CCl | -14 |
| O=C(S)Cl.O=CF | 20 |
| O=C(F)S.O=CCl | 28 |